Isomers by computed energy, eV (electronic energies, gas phase; best shapes found; ±0.02 eV)

isomer,energy
C=C1CCC1/N=C/C,0.00
N=CCCC1=CCC1,0.02
C=CNC1CCC1=C,0.20
C=CN1[C@@H]2CC[C@@]21C,0.74

isomer,energy
CC(=O)OOC(=O)CC#N,0.00
CC(=O)OO/C(O)=C\C#N,0.70
C=C(O)OOC(=O)CC#N,1.06